Computed reactions, easiest found (gas phase, electronic energies; reactants and products apart; closed-shell steps only; from a machine-learned potential)

From CCO/C(F)=C(/O)CC
  C=C.CCC(O)C(=O)F   ΔE -0.20 ± 0.03 eV, activation energy 1.55 ± 0.03 eV  (loss of ethylene)
  CCC(O)(CC)C(=O)F   ΔE -1.46 ± 0.03 eV, activation energy 1.91 ± 0.09 eV  ([1,3] shift of a group)
  CC=C=C(F)OCC.O   ΔE +1.35 ± 0.03 eV, activation energy 3.84 ± 0.03 eV  (loss of water)
  CC[C@@H](O)[C@]1(F)CCO1   ΔE -0.22 ± 0.03 eV, activation energy 4.32 ± 0.03 eV


From CN[C@@H](N)C[C@H](C)C=C=N
  CC(C=C=N)CC=N.CN   ΔE +0.72 ± 0.03 eV, activation energy 2.35 ± 0.03 eV  (loss of methylamine)
  C/N=C/CC(C)C=C=N.N   ΔE +0.42 ± 0.03 eV, activation energy 2.51 ± 0.03 eV  (loss of ammonia)


From C=COCON.CC(F)OC#N
  C=COCONC(=N)OC(C)F   ΔE -1.27 ± 0.04 eV, activation energy 1.80 ± 0.04 eV  (addition)
  C=C(OCON)C(=N)OC(C)F   ΔE -1.19 ± 0.04 eV, activation energy 3.54 ± 0.04 eV  (addition)
  CC(F)(CCOCON)OC#N   ΔE -1.19 ± 0.04 eV, activation energy 3.86 ± 0.04 eV  (addition)


From Cc1nccn1C.SC[SiH2]Cl
  CN1CC=NC1(C)SC[SiH2]Cl   ΔE +0.33 ± 0.03 eV, activation energy 1.63 ± 0.03 eV  (addition)
  CC1=NCC(SC[SiH2]Cl)N1C   ΔE -0.04 ± 0.03 eV, activation energy 1.67 ± 0.04 eV  (addition)
  CN1CC=N[C@@]1(C)[Si@@H](Cl)CS   ΔE +0.13 ± 0.03 eV, activation energy 1.77 ± 0.03 eV  (addition)
  CC1=NC(SC[SiH2]Cl)CN1C   ΔE -0.14 ± 0.03 eV, activation energy 1.81 ± 0.03 eV  (addition)
  C[C@@H]1N=C[C@@H]([C@@H](S)[SiH2]Cl)N1C   ΔE +0.44 ± 0.03 eV, activation energy 2.51 ± 0.03 eV  (addition)
  C[C@@H]1N=C[C@@H]([C@H](S)[SiH2]Cl)N1C   ΔE +0.41 ± 0.03 eV, activation energy 2.71 ± 0.03 eV  (addition)
  CN1CC=N[C@@]1(C)[C@H](S)[SiH2]Cl   ΔE +0.32 ± 0.03 eV, activation energy 2.78 ± 0.03 eV  (addition)